Computed reactions, easiest found (gas phase, no zero-point energy; products apart)

# N=NCO/C(=N/O)C(N)S

| product | reaction energy (kcal/mol) | barrier (kcal/mol) | kind |
|---|---|---|---|
| N=NCO/C(=N/O)C([NH3+])[S-] | +21.2 ± 0.7 | 32.0 ± 0.7 |  |
| CO/C(=N/O)C(N)S.N#N | -54.5 ± 0.7 | 48.7 ± 0.7 | loss of nitrogen |
| N=C/C(=N\O)OCN=N.S | +19.6 ± 0.7 | 51.6 ± 0.7 | loss of hydrogen sulfide |
| O/N=C1/OCNNNC1S | +10.5 ± 0.7 | 69.8 ± 0.7 |  |

# C#CC1(Br)COC(C)=C1F

| product | reaction energy (kcal/mol) | barrier (kcal/mol) | kind |
|---|---|---|---|
| C#CC1=C(F)C(C)(Br)OC1 | -8.1 ± 0.7 | 21.4 ± 0.7 | [1,3] shift of a group |
| C=C1OC[C@@]2(Br)C(=C)[C@@]12F | +6.0 ± 0.7 | 55.7 ± 0.8 |  |
| CC(=O)/C(F)=C1\CC=C1Br | -14.9 ± 0.7 | 78.5 ± 0.8 |  |

# CC1(O)C=C[SiH2]CO1

| product | reaction energy (kcal/mol) | barrier (kcal/mol) | kind |
|---|---|---|---|
| CC(=O)/C=C\[SiH2]CO | +2.2 ± 0.6 | 45.0 ± 0.6 |  |
| C=CC1(C)OC[SiH2]O1 | -19.4 ± 0.6 | 50.0 ± 0.6 |  |
| COC1(C)C=C[SiH2]O1 | -25.3 ± 0.6 | 57.8 ± 0.6 |  |
| C[Si@@H]1C=C[C@](C)(O)O1 | -48.2 ± 0.6 | 59.4 ± 0.6 |  |
| CC1(O)C=C[SiH-]C[OH+]1 | +65.7 ± 0.6 | 69.0 ± 0.6 | hydrogen shift |
| C=C[SiH2]COC(C)=O | -6.1 ± 0.6 | 75.5 ± 0.6 |  |
| C.O=C1C=C[SiH2]CO1 | +2.0 ± 0.6 | 84.2 ± 0.6 | loss of methane |

# CCC1(NO)CS1

| product | reaction energy (kcal/mol) | barrier (kcal/mol) | kind |
|---|---|---|---|
| CC/C(CS)=N\O | -11.0 ± 0.5 | 28.2 ± 0.5 |  |
| C/C=C(\CS)NO | +3.0 ± 0.5 | 43.5 ± 0.5 |  |
| CC/C(CS)=N/O | -11.0 ± 0.5 | 50.4 ± 0.5 |  |

# CCC1=C(F)C=NCC1

| product | reaction energy (kcal/mol) | barrier (kcal/mol) | kind |
|---|---|---|---|
| C=N/C=C(/F)C(=C)CC | +21.1 ± 0.6 | 44.9 ± 0.6 | ring opening |
| CCC1CC=NC=C1F | +1.6 ± 0.6 | 46.0 ± 0.6 | [1,5] hydrogen shift |
| CCC1=CCNC=C1F | +5.3 ± 0.6 | 50.6 ± 0.6 | [1,5] hydrogen shift |
| CC[C@@]12CC=N[C@@H]1[C@H]2F | +12.8 ± 0.6 | 66.3 ± 0.7 |  |
| CCC1=C(F)[CH-][NH+]=CC1 | +24.7 ± 0.6 | 66.3 ± 0.6 | [1,2] hydrogen shift |
| C[C@@H]1[C@H]2CCN=C[C@@]12F | +9.8 ± 0.6 | 72.5 ± 2.1 |  |
| FC1=CNCCC12CC2 | +12.5 ± 0.6 | 77.5 ± 0.6 |  |
| [C-]#[N+]CC/C(=C/F)CC | +21.5 ± 0.6 | 93.8 ± 0.6 |  |

# CC(=O)C/C(CF)=C(\C)Br

| product | reaction energy (kcal/mol) | barrier (kcal/mol) | kind |
|---|---|---|---|
| C=C(Br)[C@@]1(CF)C[C@@]1(C)O | +22.4 ± 0.7 | 44.5 ± 0.7 |  |
| Br.C=C=C(CF)CC(C)=O | +31.9 ± 0.8 | 63.3 ± 0.7 | loss of hydrogen bromide |
| C[C@]1(Br)/C(=C/F)C[C@@]1(C)O | +15.6 ± 0.7 | 64.6 ± 0.7 |  |
| C=C(O)C/C(CF)=C(\C)Br | +11.2 ± 0.7 | 69.7 ± 0.7 | [1,3] hydrogen shift |
| CC(Br)C1(CF)CC(=O)C1 | +1.6 ± 0.7 | 69.9 ± 2.1 |  |
| C/C(O)=C/C(CF)=C(\C)Br | +6.8 ± 0.7 | 70.8 ± 0.7 | [1,3] hydrogen shift |
| C=C(Br)C(=C)CC(C)=O.F | +12.8 ± 0.7 | 74.6 ± 0.7 | loss of hydrogen fluoride |
| C[C@@H]1C/C(=C\F)[C@@](C)(Br)O1 | -2.8 ± 0.7 | 80.0 ± 0.7 |  |